Computed reactions and their energies (gas phase, no zero-point energy; products apart; closed-shell steps only; from a machine-learned potential, ±0.5 kcal/mol)

reaction, reaction energy (kcal/mol)
CC(O)C(=S)CCl>>CC(O)/C(S)=C\Cl  +3.1
CC(O)C(=S)CCl>>C=CC(=S)CCl.O  +14.4
Br[C@@]12CS[C@@H]1C2>>C=C1CSC1Br  -9.5
Br[C@@]12CS[C@@H]1C2>>Br[C@H]1C[C@@]12CS2  +3.7